Calculated reaction energies (electronic energies, gas phase; products apart; closed-shell steps only)

reactant: COCC(CC=O)CB(O)O
product: COB(O)CC(CO)CC=O
reaction energy: 18 ± 3 kJ/mol

reactant: COCC(CC=O)CB(O)O
product: C=C=O.COCCCB(O)O
reaction energy: 102 ± 3 kJ/mol

reactant: COCC(CC=O)CB(O)O
product: COCC(C)CB(O)OC=O
reaction energy: -35 ± 3 kJ/mol

reactant: COCC(CC=O)CB(O)O
product: C=O.CC(CC=O)CB(O)O
reaction energy: 39 ± 3 kJ/mol

reactant: COCC(CC=O)CB(O)O
product: C.O=CCC(C=O)CB(O)O
reaction energy: -10 ± 3 kJ/mol

reactant: COCC(CC=O)CB(O)O
product: COC.O=CC/C=C/B(O)O
reaction energy: 112 ± 3 kJ/mol

reactant: CC(=O)NCCCC=O
product: CC1NCCCC(=O)O1
reaction energy: 8 ± 3 kJ/mol

reactant: CC(=O)NCCCC=O
product: C=CCC=O.CC(=N)O
reaction energy: 137 ± 3 kJ/mol

reactant: CC(=O)NCCCC=O
product: C=C(O)NCCCC=O
reaction energy: 114 ± 3 kJ/mol

reactant: CC(=O)NCCCC=O
product: C=C=O.NCCCC=O
reaction energy: 180 ± 3 kJ/mol

reactant: CC(=O)NCCCC=O
product: C.O=C=NCCCC=O
reaction energy: 76 ± 3 kJ/mol

reactant: CC(=O)NCCCC=O
product: C=NC(C)=O.CCC=O
reaction energy: 139 ± 3 kJ/mol

reactant: O=CCC(CC(F)F)C(=O)O
product: OC1(O)OC=CC1CC(F)F
reaction energy: 61 ± 3 kJ/mol

reactant: O=CCC(CC(F)F)C(=O)O
product: O=C1O[C@@H](O)C[C@H]1CC(F)F
reaction energy: -21 ± 3 kJ/mol

reactant: O=CCC(CC(F)F)C(=O)O
product: O=C(O)C(/C=C/O)CC(F)F
reaction energy: 34 ± 3 kJ/mol

reactant: O=CCC(CC(F)F)C(=O)O
product: F.O=CCC(/C=C\F)C(=O)O
reaction energy: 101 ± 3 kJ/mol

reactant: O=CCC(CC(F)F)C(=O)O
product: O=CCC(CC(F)F)=C(O)O
reaction energy: 82 ± 3 kJ/mol

reactant: O=CCC(CC(F)F)C(=O)O
product: O.O=C=C(CC=O)CC(F)F
reaction energy: 162 ± 3 kJ/mol

reactant: O=CCC(CS)C(F)(F)F
product: O[C@@H]1C[C@@H](C(F)(F)F)CS1
reaction energy: -47 ± 3 kJ/mol

reactant: O=CCC(CS)C(F)(F)F
product: CC(CSC=O)C(F)(F)F
reaction energy: -34 ± 3 kJ/mol

reactant: O=CCC(CS)C(F)(F)F
product: O/C=C\C(CS)C(F)(F)F
reaction energy: 31 ± 3 kJ/mol

reactant: O=CCC(CS)C(F)(F)F
product: F.O=CCC(CS)=C(F)F
reaction energy: 124 ± 3 kJ/mol

reactant: O=CCC(CS)C(F)(F)F
product: C=C(CC=O)C(F)(F)F.S
reaction energy: 98 ± 3 kJ/mol

reactant: O=CCC(CS)C(F)(F)F
product: F[C@@H]1C[C@@H](CS)C(F)(F)O1
reaction energy: -24 ± 3 kJ/mol

reactant: O=CCC(CS)C(F)(F)F
product: C=S.O=CCCC(F)(F)F
reaction energy: 112 ± 3 kJ/mol

reactant: O=CCCCc1ccco1
product: C1=COC2(CC=CO2)CC1
reaction energy: 24 ± 2 kJ/mol

reactant: O=CCCCc1ccco1
product: O=C1CCC[C@@H]2C=C[C@@H]1O2
reaction energy: 214 ± 2 kJ/mol

reactant: O=CCCCc1ccco1
product: O=C[C@@H]1CC[C@@]12C=CCO2
reaction energy: 95 ± 2 kJ/mol

reactant: O=CCCCc1ccco1
product: O=CCCC=C=C/C=C\O
reaction energy: 154 ± 2 kJ/mol

reactant: COCC(CC=O)C[Si](C)(C)C
product: C=O.CC(CC=O)C[Si](C)(C)C
reaction energy: 39 ± 4 kJ/mol

reactant: COCC(CC=O)C[Si](C)(C)C
product: COC/C=C/C=O.C[Si](C)(C)C
reaction energy: 75 ± 4 kJ/mol

reactant: CCC(CC=O)N(C)C
product: C=C(CC)N(C)C.C=O
reaction energy: 99 ± 3 kJ/mol

reactant: CCC(CC=O)N(C)C
product: CCC(/C=C/O)N(C)C
reaction energy: 35 ± 3 kJ/mol

reactant: CCC(CC=O)N(C)C
product: CN(C)[C@@H]1CC[C@H](O)C1
reaction energy: -28 ± 3 kJ/mol

reactant: CCC(CC=O)N(C)C
product: CC[C@@H]1C[C@@H](O)CN1C
reaction energy: -47 ± 3 kJ/mol

reactant: CCC(CC=O)N(C)C
product: CC(CCC=O)N(C)C
reaction energy: -7 ± 3 kJ/mol

reactant: COC(=O)CC(Br)CC=O
product: CO[C@@]1(O)C[C@@H](Br)C=CO1
reaction energy: 53 ± 3 kJ/mol

reactant: COC(=O)CC(Br)CC=O
product: Br.COC(=O)/C=C/CC=O
reaction energy: 84 ± 3 kJ/mol

reactant: COC(=O)CC(Br)CC=O
product: Br.COC(=O)C/C=C/C=O
reaction energy: 74 ± 3 kJ/mol

reactant: COC(=O)CC(Br)CC=O
product: C=C(O)OC.O=C/C=C\Br
reaction energy: 211 ± 3 kJ/mol

reactant: COC(=O)CC(Br)CC=O
product: COC(=O)CC(Br)/C=C/O
reaction energy: 30 ± 3 kJ/mol

reactant: COC(=O)CC(Br)CC=O
product: CO/C(O)=C\C(Br)CC=O
reaction energy: 112 ± 3 kJ/mol